Calculated reactions and barriers (gas phase, no zero-point energy; machine-learned potential, ±0.6 kcal/mol)

CP(C)/[CH:1]=C\C=N/C[NH2:2]>>CP(C)[CH:1]1C=C[N-]C[NH2+:2]1
formed C1–N2
barrier 32.8 kcal/mol   reaction energy 24.3 kcal/mol